Substituent effects on [R]C=C=C with formonitrile oxide ([3+2] cycloaddition), computed (gas phase, no zero-point energy; relative to separate molecules; lowest routes found; ±0.6 kcal/mol)

R = acetoxy: C#[N+][O-].C=C=COC(C)=O → C=C1C=NOC1OC(C)=O

| R | barrier (kcal/mol) | reaction energy (kcal/mol) |
|---|---|---|
| chloro | 13.9 | -62.5 |
| acetoxy | 12.4 | -66.1 |
| chloromethyl | 13.0 | -60.8 |
| propargyl | 13.7 | -62.1 |
| methoxymethyl | 14.3 | -61.0 |
| hydroxymethyl | 14.0 | -62.1 |
| fluoromethyl | 20.2 | -60.3 |